Lowest calculated barriers found (gas phase, no zero-point energy; reactants and products apart; closed-shell steps only; machine-learned potential)

Reactions of CC(O)(CF)CCCO

| product | barrier (kJ/mol) | reaction energy (kJ/mol) |
|---|---|---|
| CC(=O)CCCCO.F | 301 ± 3 | 8 ± 3 |
| C=CCC(C)(O)CF.O | 305 ± 3 | 57 ± 3 |
| C=C(CF)CCCO.O | 309 ± 3 | 83 ± 3 |
| C/C(=C\CCO)CF.O | 317 ± 3 | 76 ± 3 |
| C/C(=C\F)CCCO.O | 331 ± 3 | 71 ± 3 |
| CC(=O)CF.CCCO | 380 ± 3 | 66 ± 3 |
| C=O.CCC(C)(O)CF | 398 ± 9 | 86 ± 3 |

* * *

Reactions of C=C(C)CC(=C=O)C(C)(C)C

| product | barrier (kJ/mol) | reaction energy (kJ/mol) |
|---|---|---|
| CC1CCC(C)(C)C(=C=O)C1 | 442 ± 2 | -85 ± 2 |
| C.C#CCC(=C=O)C(C)(C)C | 496 ± 2 | 151 ± 2 |

* * *

Reactions of CSC1(C)NCC(=O)S1

| product | barrier (kJ/mol) | reaction energy (kJ/mol) |
|---|---|---|
| CSC(=O)CNC(C)=S | 163 ± 3 | -14 ± 3 |
| CSC(C)(S)NC=C=O | 308 ± 3 | 151 ± 3 |

* * *

Reactions of BC1N/C1=N/O.Cc1cc(Cl)sn1

| product | barrier (kJ/mol) | reaction energy (kJ/mol) |
|---|---|---|
| B[C@H]1N=C1N(O)[C@@]1(C)C=C(Cl)SN1 | 122 ± 4 | 61 ± 4 |
| B[C@H]1N/C1=N/O[C@@H]1C(C)=NS[C@H]1Cl | 257 ± 5 | 11 ± 4 |

* * *

Reactions of C=C(O)O/C(=C/C)OCC

| product | barrier (kJ/mol) | reaction energy (kJ/mol) |
|---|---|---|
| C=C=O.CCOC(=O)CC | 79 ± 2 | -82 ± 2 |
| C/C=C(/O)OCC.C=C=O | 192 ± 2 | 41 ± 2 |
| C/C=C(\OCC)OC(C)=O | 207 ± 2 | -105 ± 2 |
| C#CO.CCOC(=O)CC | 219 ± 2 | 59 ± 2 |

* * *

Reactions of CC(S)CCOCCO

| product | barrier (kJ/mol) | reaction energy (kJ/mol) |
|---|---|---|
| C/C=C\COCCO.S | 319 ± 3 | 98 ± 3 |
| C=COCCC(C)S.O | 321 ± 3 | 36 ± 3 |
| C=CO.CC(S)CCO | 328 ± 3 | 57 ± 3 |
| CC=S.CCOCCO | 343 ± 3 | 89 ± 3 |
| C.OCCOCCC=S | 377 ± 9 | 85 ± 3 |
| CC(CS)COCCO | 405 ± 3 | -1 ± 3 |
| C=O.COCCC(C)S | 443 ± 3 | 92 ± 3 |

* * *

Reactions of C#CC(=C)C(Cl)CC

| product | barrier (kJ/mol) | reaction energy (kJ/mol) |
|---|---|---|
| C#CC(=C)/C=C/C.Cl | 243 ± 2 | 60 ± 2 |
| C#C/C(C)=C\Cl.C=C | 249 ± 2 | 112 ± 2 |
| C/C=C/Cl.C=C=C=C | 276 ± 2 | 146 ± 2 |
| C=C1CCC(Cl)C1=C | 291 ± 9 | -123 ± 2 |
| C#C[C@]1(C)[C@H](C)[C@H]1Cl | 301 ± 9 | 32 ± 2 |

* * *

Reactions of CBC#CCC(C)C

| product | barrier (kJ/mol) | reaction energy (kJ/mol) |
|---|---|---|
| C=C=CBC.C=CC | 266 ± 2 | 128 ± 2 |
| CBC1=CCC(C)C1 | 356 ± 2 | -87 ± 2 |

* * *

Reactions of C=CCN[C@H](OC)[C@H](C)N

| product | barrier (kJ/mol) | reaction energy (kJ/mol) |
|---|---|---|
| C=CC/N=C\C(C)N.CO | 231 ± 3 | 80 ± 3 |
| C=CC.COC(=N)C(C)N | 242 ± 3 | -4 ± 3 |
| C=C.C=N[C@H](OC)[C@H](C)N | 314 ± 3 | 93 ± 3 |
| C.C=CCNC(C=N)OC | 370 ± 9 | 80 ± 3 |
| C.C=CCNC(=O)C(C)N | 403 ± 3 | -92 ± 3 |

* * *

Reactions of C=CCCC(=N)CC

| product | barrier (kJ/mol) | reaction energy (kJ/mol) |
|---|---|---|
| C/C=C1/CCC(C)N1 | 213 ± 2 | -51 ± 2 |
| CCC1(N)CC=CC1 | 228 ± 2 | -46 ± 2 |
| C/C=C1/CCCCN1 | 238 ± 2 | -50 ± 2 |
| C=C(N)CC.C=C=C | 289 ± 2 | 157 ± 2 |

* * *

Reactions of CCO[C@H](C#N)[C@H](C)N

| product | barrier (kJ/mol) | reaction energy (kJ/mol) |
|---|---|---|
| CC(N)C=C=N.CC=O | 263 ± 3 | 127 ± 3 |

* * *

Reactions of N=C=C(CC(N)F)SSC=N

| product | barrier (kJ/mol) | reaction energy (kJ/mol) |
|---|---|---|
| N=C(NC=S)C(=S)CC(N)F | 81 ± 3 | -75 ± 3 |
| N=CSSC1=C([NH-])[NH2+]C(F)C1 | 101 ± 3 | 60 ± 3 |
| N#CC(=S)CC(N)F.N=CS | 172 ± 3 | 25 ± 3 |
| N=C=S.N=CC(=S)CC(N)F | 193 ± 3 | -16 ± 3 |
| F.N=C=C(/C=C/N)SSC=N | 208 ± 3 | 61 ± 3 |
| F.N=C=C(CC=N)SSC=N | 212 ± 3 | 63 ± 3 |